Computed reactions and their energies (electronic energies, gas phase; reactants and products apart; closed-shell steps only)

reactant: CBC.CC(=O)CC=O
product: CB(C)OC(C)CC=O
reaction energy: -53.9 ± 0.6 kcal/mol

reactant: CBC.CC(=O)CC=O
product: CB(C)OCCC(C)=O
reaction energy: -57.7 ± 0.6 kcal/mol

---

reactant: B.Brc1ccco1
product: BC1CC=C(Br)O1
reaction energy: -15.5 ± 0.5 kcal/mol

reactant: B.Brc1ccco1
product: B[C@H]1C=CO[C@@H]1Br
reaction energy: -24.9 ± 0.5 kcal/mol

reactant: B.Brc1ccco1
product: Bc1ccoc1Br.[H][H]
reaction energy: -7.9 ± 0.5 kcal/mol

reactant: B.Brc1ccco1
product: Bc1ccc(Br)o1.[H][H]
reaction energy: -10.5 ± 0.5 kcal/mol

reactant: B.Brc1ccco1
product: Bc1coc(Br)c1.[H][H]
reaction energy: -7.5 ± 0.5 kcal/mol

reactant: B.Brc1ccco1
product: Br[BH2-]C1=[O+]CC=C1
reaction energy: -41.0 ± 0.5 kcal/mol

---

reactant: CS.c1coc(C2CCC2)c1
product: CSC1(C2CCC2)C=CCO1
reaction energy: -4.4 ± 0.8 kcal/mol

reactant: CS.c1coc(C2CCC2)c1
product: CS[C@H]1C=C[C@H](C2CCC2)O1
reaction energy: -3.7 ± 0.8 kcal/mol

reactant: CS.c1coc(C2CCC2)c1
product: CSC1(C2CCC2)CC=CO1
reaction energy: -5.6 ± 0.8 kcal/mol

reactant: CS.c1coc(C2CCC2)c1
product: CSC1CC=C(C2CCC2)O1
reaction energy: -7.7 ± 0.8 kcal/mol

---

reactant: CC(=O)O.O=CC=O
product: CC(=O)OC(O)C=O
reaction energy: -13.3 ± 0.3 kcal/mol

reactant: CC(=O)O.O=CC=O
product: C=C(O)OC(O)C=O
reaction energy: +12.3 ± 0.3 kcal/mol

reactant: CC(=O)O.O=CC=O
product: C[C@@]1(O)O[C@@H](C=O)O1
reaction energy: +10.0 ± 0.3 kcal/mol

reactant: CC(=O)O.O=CC=O
product: CC1(O)OCC(=O)O1
reaction energy: -24.4 ± 0.3 kcal/mol

reactant: CC(=O)O.O=CC=O
product: CC(O)OC(=O)C=O
reaction energy: -8.0 ± 0.3 kcal/mol

---

reactant: CP(C)C.CP(C)C=O
product: CC(OP(C)C)P(C)C
reaction energy: -24.1 ± 0.6 kcal/mol

reactant: CP(C)C.CP(C)C=O
product: CP(C)CC(O)P(C)C
reaction energy: -14.6 ± 0.6 kcal/mol

reactant: CP(C)C.CP(C)C=O
product: C.CP(C)C(=O)P(C)C
reaction energy: -6.9 ± 0.6 kcal/mol

reactant: CP(C)C.CP(C)C=O
product: C.CP(C)CP(C)C=O
reaction energy: -2.0 ± 0.6 kcal/mol

---

reactant: O=CC(F)(F)F.S
product: OC(S)C(F)(F)F
reaction energy: -17.4 ± 0.5 kcal/mol

reactant: O=CC(F)(F)F.S
product: F.FC1(F)OC1S
reaction energy: +13.8 ± 0.5 kcal/mol

reactant: O=CC(F)(F)F.S
product: O=C(S)C(F)(F)F.[H][H]
reaction energy: +6.7 ± 0.5 kcal/mol

reactant: O=CC(F)(F)F.S
product: FC(F)F.O=CS
reaction energy: -9.1 ± 0.5 kcal/mol

---

reactant: CCCSC(=S)[C@H](N)[C@H]1CO1
product: CCCSC(=S)C(N)CC=O
reaction energy: -23.5 ± 0.8 kcal/mol

reactant: CCCSC(=S)[C@H](N)[C@H]1CO1
product: CCCSC(=S)C(N)C(C)=O
reaction energy: -22.8 ± 0.8 kcal/mol

reactant: CCCSC(=S)[C@H](N)[C@H]1CO1
product: C1CO1.CCCSC(=S)C=N
reaction energy: +22.9 ± 0.8 kcal/mol

---

reactant: FB(F)F.O=C(O)c1ccco1
product: O=C(F)c1ccco1.OB(F)F
reaction energy: +17.3 ± 0.8 kcal/mol

reactant: FB(F)F.O=C(O)c1ccco1
product: O=C(O)/C(F)=C/C=C\OB(F)F
reaction energy: +16.4 ± 0.8 kcal/mol